Computed reactions and their energies (gas phase, no zero-point energy; reactants and products apart; ±0.6 kcal/mol)

Start: C=C(N)/N=N/C.CNCC(=O)O
  C/N=N/C(C)(N)OC(=O)CNC   ΔE -13.8 kcal/mol  (addition)
  C=NN(C(=C)N)C(O)(O)CNC   ΔE 10.3 kcal/mol  (addition)
  CN/N=C(\N)CN(C)CC(=O)O   ΔE -22.3 kcal/mol  (addition)

Start: CSC(C=N)CNCO
  C=S.N/C=C/CNCO   ΔE 29.5 kcal/mol
  C=O.CSC(C=N)CN   ΔE 17.1 kcal/mol  (loss of formaldehyde)
  C=NCC(C=N)SC.O   ΔE 12.6 kcal/mol  (loss of water)

Start: CCP(C)c1ccc[nH]1
  CCP(C)C1C=CC=N1   ΔE 15.8 kcal/mol  ([1,5] hydrogen shift)
  CCP(C)C1=NCC=C1   ΔE 15.9 kcal/mol  ([1,5] hydrogen shift)
  CCP1CC12C=CCN2   ΔE 33.0 kcal/mol
  C=Pc1ccc[nH]1.CC   ΔE 27.2 kcal/mol  (loss of ethane)
  C=C=CC(=N)P(C)CC   ΔE 49.1 kcal/mol